Calculated reactions, lowest barriers found (electronic energies, gas phase; reactants and products apart)

Reactions of CC1NOC1=N.CN(N)C=S
1. CC([NH2+][O-])C(=N)NN(C)C=S; barrier 162 ± 3 kJ/mol, energy change -23 ± 3 kJ/mol
2. CC1=C(NC(S)N(C)N)ON1; barrier 172 ± 3 kJ/mol, energy change +64 ± 3 kJ/mol  (addition)

Reactions of C=C(C=O)NC(=S)S
1. C/C(C=O)=[NH+]\C(=S)[S-]; barrier 130 ± 2 kJ/mol, energy change +81 ± 3 kJ/mol  ([1,5] hydrogen shift)
2. C=C(C=O)[NH2+]C(=S)[S-]; barrier 165 ± 2 kJ/mol, energy change +99 ± 2 kJ/mol  ([1,3] hydrogen shift)
3. C=C(C=O)N=C(S)S; barrier 175 ± 2 kJ/mol, energy change +59 ± 2 kJ/mol  ([1,3] hydrogen shift)
4. C=C1NC(=S)SC1O; barrier 180 ± 2 kJ/mol, energy change -35 ± 2 kJ/mol
5. C=C(N)C=O.S=C=S; barrier 185 ± 2 kJ/mol, energy change +2 ± 2 kJ/mol
6. C=C(C=O)N=C=S.S; barrier 229 ± 2 kJ/mol, energy change +63 ± 2 kJ/mol  (loss of hydrogen sulfide)
7. O=C=C1CSC(S)N1; barrier 308 ± 3 kJ/mol, energy change +73 ± 2 kJ/mol

Reactions of C/C(C=O)=C(\Br)C(C)N
1. CC(=C/O)/C(Br)=C(\C)N; barrier 131 ± 3 kJ/mol, energy change -8 ± 3 kJ/mol  ([1,5] hydrogen shift)
2. C/C(=C/O)[C@@]1(Br)C[C@H]1N; barrier 268 ± 3 kJ/mol, energy change +70 ± 3 kJ/mol
3. CC1=C(Br)[C@@H](N)C[C@@H]1O; barrier 338 ± 3 kJ/mol, energy change -32 ± 3 kJ/mol
4. CC1=COC[C@@H](N)[C@H]1Br; barrier 340 ± 9 kJ/mol, energy change -21 ± 3 kJ/mol

Reactions of N[SiH](O)CCl
1. NC[SiH](O)Cl; barrier 207 ± 2 kJ/mol, energy change -22 ± 1 kJ/mol
2. N[Si](=O)CCl.[H][H]; barrier 257 ± 1 kJ/mol, energy change +170 ± 2 kJ/mol  (loss of hydrogen)
3. CCl.N[SiH]=O; barrier 275 ± 2 kJ/mol, energy change +151 ± 2 kJ/mol  (loss of chloromethane)
4. Cl.N[SiH]1CO1; barrier 315 ± 1 kJ/mol, energy change +210 ± 1 kJ/mol  (loss of hydrogen chloride)
5. N=[Si](O)CCl.[H][H]; barrier 319 ± 2 kJ/mol, energy change +240 ± 1 kJ/mol  (loss of hydrogen)
6. C=[Si](N)O.Cl; barrier 345 ± 9 kJ/mol, energy change +161 ± 1 kJ/mol  (loss of hydrogen chloride)